Isomers by computed energy, kcal/mol (gas phase, electronic energies; best shapes found; machine-learned potential, ±0.6 kcal/mol)

isomer,energy
CCC1N=C(C)N=CO1,0.0
CCC1=NC(C)OC=N1,0.2
CCC1(C)N=COC=N1,1.3